CC#CCS(=O)(=O)Cl with 6 partners: lowest calculated barriers found (electronic energies, gas phase; relative to separate molecules; closed-shell steps only; ±0.03 eV)

| partner | products | barrier (eV) | reaction energy (eV) |
|---|---|---|---|
| formonitrile oxide | Cc1oncc1CS(=O)(=O)Cl | 0.65 | -3.55 |
| hydroxyborane | C/C(BO)=C\CS(=O)(=O)Cl | 0.74 | -2.14 |
| vinyl alcohol | C/C=C(/CC=O)CS(=O)(=O)Cl | 1.26 | -2.01 |
| silane | CC#CC[SH](=O)(Cl)O[SiH3] | 1.78 | 0.48 |
| methanethiol | CC#CCS(=O)(O)(Cl)SC | 1.87 | 1.50 |
| N,N-dimethylvinylamine | CC#CC=S(=O)(Cl)OCCN(C)C | 2.68 | 1.31 |